Computed activation energies (electronic energies, gas phase; ±3 kJ/mol)

From C=C1BCC(N)(Br)CC1
→ C=C1BCC(=[NH2+])CC1.[Br-]: Ea = 71 kJ/mol
→ BCC(N)(Br)CC=C=C: Ea = 224 kJ/mol
→ C=C1CCC(=[NH2+])[BH-]1CBr: Ea = 278 kJ/mol